Reactions found by calculation (gas phase, electronic energies; reactants and products apart; closed-shell steps only)

reactant: C1C[CH:1]=[CH:2]C1.CN1[B:3](C)[CH:4]1C
product: CN1[B:3](C)[C@H:2]2CCC[C@H:1]2[C@H:4]1C
bonds: broken B3-C4; formed C1-C4, C2-B3
barrier: 10 ± 1 kcal/mol
reaction energy: -65 ± 1 kcal/mol

* * *

reactant: C[C:2](C)(C#[CH:1])[O:3]N=[CH2:4]
product: C[C:2](C)=C=[CH:1][CH2:4]N=[O:3]
bonds: broken C2-O3; formed C1-C4
barrier: 37 ± 1 kcal/mol
reaction energy: +4 ± 1 kcal/mol

reactant: C#CC(C)(C)[O:1][N:2]=[CH2:3]
product: C#CC(C)(C)[OH:1].[N:2]#[CH:3]
bonds: broken O1-N2, C3-H4; formed O1-H4
barrier: 57 ± 1 kcal/mol
reaction energy: -26 ± 1 kcal/mol

reactant: C#C[C:1](C)([CH3:2])[O:3]N=[CH2:4]
product: C#C[C:1](C)=[CH2:2].N(=[O:3])[CH3:4]
bonds: broken C1-O3, C2-H5; formed C4-H5
barrier: 59 ± 1 kcal/mol
reaction energy: +28 ± 1 kcal/mol

* * *

reactant: N[C@@:1]1([SiH3:2])C[Si@](S)(Cl)[CH2:3]1
product: N[C:1]C[Si](S)(Cl)[CH2:3][SiH3:2]
bonds: broken C1-Si2, C1-C3; formed Si2-C3
barrier: 37 ± 1 kcal/mol
reaction energy: +19 ± 1 kcal/mol

reactant: [SiH3][C@:2]1([NH2:1])C[Si@:3](S)(Cl)[CH2:4]1
product: [SiH3][C:2](C[Si:3](S)(Cl)[NH2:1])=[CH2:4]
bonds: broken N1-C2, Si3-C4; formed N1-Si3
barrier: 44 ± 1 kcal/mol
reaction energy: -24 ± 1 kcal/mol

reactant: [SiH3][C@]1([NH2:1])C[Si@@:2](Cl)([SH:3])[CH2:4]1
product: [SiH3][C@@]1([CH3:4])C[Si@@:2](Cl)([S-:3])[NH2+:1]1
bonds: broken Si2-C4, S3-H5; formed N1-Si2, C4-H5
barrier: 48 ± 1 kcal/mol
reaction energy: -15 ± 1 kcal/mol

reactant: N[C@]1([SiH3])C[Si@:2](Cl)([SH:3])[CH2:1]1
product: NC([SiH3])(C[Si:2](Cl)=[S:3])[CH3:1]
bonds: broken C1-Si2, S3-H4; formed C1-H4
barrier: 48 ± 1 kcal/mol
reaction energy: +3 ± 1 kcal/mol

* * *

reactant: O[C:1]1(CBr)[CH2:2][N:3]=C=C(Cl)[O:4]1
product: ClC(C#[N:3])=[O:4].O[C:1](CBr)=[CH2:2]
bonds: broken C1-O4, C2-N3
barrier: 15 ± 1 kcal/mol
reaction energy: -34 ± 1 kcal/mol

reactant: O[C:1]1(CBr)[CH2:2]N=C=[C:3](Cl)[O:4]1
product: Cl[C:3]#CN=[CH2:2].O[C:1](CBr)=[O:4]
bonds: broken C1-C2, C3-O4
barrier: 36 ± 1 kcal/mol
reaction energy: -4 ± 1 kcal/mol

* * *

reactant: C/C=C1\CNC(=[S:1])[CH:2]1CBr
product: C/C=C1\CNC([SH:1])=[C:2]1CBr
bonds: broken C2-H3; formed S1-H3
barrier: 60 ± 1 kcal/mol
reaction energy: +13 ± 1 kcal/mol

reactant: C/[CH:1]=C1/C(CBr)C(=[S:4])[NH:3][CH2:2]1
product: C[C@@H:1]1C(=[CH2:2])[C@H](CBr)C(=[NH:3])[S:4]1
bonds: broken C2-N3; formed C1-S4
barrier: 65 ± 1 kcal/mol
reaction energy: +6 ± 1 kcal/mol

reactant: BrCC1/[C:2](=C/[CH3:1])CN[C:3]1=[S:4]
product: BrC[C@H]1[C@@:2]2(C=[CH2:1])CN[C@@:3]12[SH:4]
bonds: broken C1-H5; formed C2-C3, S4-H5
barrier: 71 ± 1 kcal/mol
reaction energy: +52 ± 1 kcal/mol

reactant: C/C=C1\C[NH:1]C(=S)[CH:2]1CBr
product: C/C=C1\C[NH2+:1]C([S-])=[C:2]1CBr
bonds: broken C2-H3; formed N1-H3
barrier: 76 ± 1 kcal/mol
reaction energy: +24 ± 1 kcal/mol

reactant: S=[C:4]1C(CBr)/[C:2](=C/[CH3:1])C[NH:3]1
product: [S-][C@:4]12[C@@H](CBr)[C@@:2]1(C=[CH2:1])C[NH2+:3]2
bonds: broken C1-H5; formed C2-C4, N3-H5
barrier: 81 ± 1 kcal/mol
reaction energy: +68 ± 1 kcal/mol

reactant: C/[CH:1]=[C:2]1\C[NH:3]C(=S)C1CBr
product: C[CH2:1][C@:2]12C[N:3]1C(=S)[C@H]2CBr
bonds: broken N3-H4; formed C1-H4, C2-N3
barrier: 94 ± 1 kcal/mol
reaction energy: +43 ± 1 kcal/mol

* * *

reactant: C1SC1=[C:3]=[O:2].CC1=CBC[NH:1]1
product: CC1=CBC[N:1]1/[C:3](=C1/CS1)[OH:2]
bonds: broken N1-H4; formed N1-C3, H4-O2
barrier: 20 ± 1 kcal/mol
reaction energy: -21 ± 1 kcal/mol

* * *

reactant: CO[C@@:1]1(Cl)C[C@H:2]1[O:3][NH2:4]
product: CO[C:1](Cl)(C[CH:2]=[O:3])[NH2:4]
bonds: broken C1-C2, O3-N4; formed C1-N4
barrier: 39 ± 2 kcal/mol
reaction energy: -64 ± 1 kcal/mol

reactant: CO[C@@]1(Cl)[CH2:1][C@H:2]1[O:3][NH2:4]
product: COC(Cl)([CH2:1][NH2:4])[CH:2]=[O:3]
bonds: broken C1-C2, O3-N4; formed C1-N4
barrier: 46 ± 2 kcal/mol
reaction energy: -57 ± 1 kcal/mol

reactant: CO[C@:1]1([Cl:2])[C@H](ON)[CH2:3]1
product: CO[C:1]1=[CH:3]C1ON.[ClH:2]
bonds: broken C1-Cl2, C3-H4; formed Cl2-H4
barrier: 58 ± 1 kcal/mol
reaction energy: +36 ± 1 kcal/mol

reactant: C[O:1][C@:2]1(Cl)[C@H](ON)[CH2:3]1
product: C[OH:1].NOC1[C:2](Cl)=[CH:3]1
bonds: broken O1-C2, C3-H4; formed O1-H4
barrier: 79 ± 1 kcal/mol
reaction energy: +40 ± 1 kcal/mol

* * *

reactant: N#CC1=[CH:4][C@@H]2C[C@H:3]1[CH2:1]C=[CH:2]2
product: N#CC1=[CH:3]C[C@@H]2[C@H:2](C=[CH2:1])[C@H:4]12
bonds: broken C1-C3; formed C2-C4
barrier: 46 ± 1 kcal/mol
reaction energy: +23 ± 1 kcal/mol

reactant: C(C1=[CH:3][C@@H]2C[C@H]1C[CH:1]=[CH:2]2)#[N:4]
product: C1=C2[C@H]3C[C@@H]4[C@H:2]([C@H:1](C3)[N:4]=1)[C@H:3]24
bonds: formed C1-N4, C2-C3
barrier: 71 ± 1 kcal/mol
reaction energy: +69 ± 1 kcal/mol